Calculated reaction energies (electronic energies, gas phase; reactants and products apart; closed-shell steps only; from a machine-learned potential)

reaction, reaction energy (kcal/mol)
C=NC1(CCC)C(=S)C1=S>>CCCC1=NCSC1=C=S  -51.8 ± 2.1
C=NC1(CCC)C(=S)C1=S>>C=N/C(CCC)=C1\SC1=S  -24.7 ± 2.1
C=NC1(CCC)C(=S)C1=S>>C=CC.C=NC1=C(S)C1=S  13.3 ± 2.1
C=NC1(CCC)C(=S)C1=S>>C=NC12CC(C)[SH+]C1=C2[S-]  23.3 ± 2.1
C=NC1(CCC)C(=S)C1=S>>C=NC12CCCSC1=C2S  -11.0 ± 2.1
CC#C/C(=C/Cl)CO>>C=O.CC=C=C=CCl  31.0 ± 0.6
CC#C/C(=C/Cl)CO>>CC#CC1(CCl)CO1  11.9 ± 0.6
CC#C/C(=C/Cl)CO>>OC/C(=C\Cl)C1=CC1  20.0 ± 0.6
CC#C/C(=C/Cl)CO>>C=O.CC#C/C=C/Cl  19.1 ± 0.6
CC#C/C(=C/Cl)CO>>CC1=C=C(CCl)CO1  19.8 ± 0.6
COC(C)=C=C(C)O>>CC#CC(C)=O.CO  10.6 ± 0.3
COC(C)=C=C(C)O>>C=O.CC#CC(C)O  18.9 ± 0.3
COC(C)=C=C(C)O>>CC(=O)/C(C)=C(/C)O  -45.8 ± 0.3
COC(C)=C=C(C)O>>C=C=C=C(C)O.CO  28.7 ± 0.4
COC(C)=C=C(C)O>>C.COC#CC(C)=O  22.5 ± 0.3
COC(C)=C=C(C)O>>C.COC(C)=C=C=O  12.4 ± 0.3
C[C@H]1C[C@@](C)(C=O)C(=O)O1>>CC1=C(O)OC(C)C1.[C-]#[O+]  24.2 ± 0.4
C[C@H]1C[C@@](C)(C=O)C(=O)O1>>C=CCC(C)(C=O)C(=O)O  12.9 ± 0.4
C=C([C@H](N)CC)[C@H](N)CC>>C=C.CCC(N)/C(C)=C/N  22.3 ± 0.7
C=C([C@H](N)CC)[C@H](N)CC>>C=C(C=N)C(N)CC.CC  14.0 ± 0.7
CCOC(O)=C=C(C)N=S>>CCO/C(O)=C1/SN=C1C  -33.6 ± 2.1
CCOC(O)=C=C(C)N=S>>CCOC([O-])=C=C(C)N=[SH+]  10.5 ± 2.1
CCOC(O)=C=C(C)N=S>>C\C=[O+]/C(O)=C/C(C)=N\[S-]  4.9 ± 2.1
CCOC(O)=C=C(C)N=S>>CCOS/N=C(/C)C#CO  -3.1 ± 2.1
CCOC(O)=C=C(C)N=S>>CCOC#C/C(C)=N\SO  -4.5 ± 2.1
CN[C@H]1C[C@H](Br)O1>>CNC(Br)CC=O  -15.7 ± 0.5
CN[C@H]1C[C@H](Br)O1>>C=CBr.CNC=O  -2.3 ± 0.5
CC(O)C1=C(N)CC1>>C=C(N)C(=C)C(C)O  -4.5 ± 0.6
CC(O)C1=C(N)CC1>>C/C=C1\CCC1=N.O  8.8 ± 0.6
CC(O)C1=C(N)CC1>>C/C=C1/CCC1=N.O  8.7 ± 0.6
CC(O)C1=C(N)CC1>>C/C=C1\CC=C1N.O  13.4 ± 0.6
CC(O)C1=C(N)CC1>>C.N=C1CC/C1=C\O  14.7 ± 0.6
CC(O)C1=C(N)CC1>>CCC(=C=N)C(C)O  1.6 ± 0.6
C/C=C(C)/C(=C/CC)CO>>CC[C@H]1C(CO)=C(C)[C@@H]1C  3.9 ± 0.4
C/C=C(C)/C(=C/CC)CO>>C/C=C(\C)C1(CCC)CO1  8.6 ± 0.4
C/C=C(C)/C(=C/CC)CO>>CC/C=C1\CO[C@H](C)[C@H]1C  -11.0 ± 0.4
C/C=C(C)/C(=C/CC)CO>>C=C(/C(C)=C/C)C(O)CC  -2.7 ± 0.4
CC1(Br)CCC1=N>>Br.CC1=CCC1=N  21.5 ± 0.5
CC1(Br)CCC1=N>>CC1(C(=N)Br)CC1  0.8 ± 0.5
CC1(Br)CCC1=N>>CC1(CBr)CC1=N  17.3 ± 0.5
CC1(Br)CCC1=N>>C=C(C)Br.C=C=N  30.3 ± 0.5
CC1(Br)CCC1=N>>CC(Br)CCC#N  -21.7 ± 0.5
CC1(Br)CCC1=N>>CC1(Br)CC=C1N  2.4 ± 0.5
CC1(Br)CCC1=N>>CCC(C)(Br)C#N  -17.7 ± 0.5
CC(=O)SCCl.N=CC12CB1C2>>CC(=O)/N=C\C12CB1C2.SCCl  4.7 ± 0.8
CC(=O)SCCl.N=CC12CB1C2>>CC(O)(/N=C\C12CB1C2)SCCl  4.2 ± 0.8
CCC(OC)C(Br)=C=O>>C=O.CC/C=C(\Br)C=O  4.3 ± 0.6
CCC(OC)C(Br)=C=O>>C=O.CC/C=C(/Br)C=O  7.5 ± 0.6
CCC(OC)C(Br)=C=O>>CCC(=O)/C(Br)=C/OC  -11.5 ± 0.6
CCC(OC)C(Br)=C=O>>COC1CCC(O)=C1Br  -17.7 ± 0.6
CCC(OC)C(Br)=C=O>>CCC1OCC(O)=C1Br  -18.2 ± 0.6